Calculated reaction path (gas phase, electronic energies; machine-learned potential, ±3 kJ/mol)

CON(CCN)CCN → CO.NC/C=N/CCN (loss of methanol)

Reactant (Å):
C -0.941 0.577 1.633
O -0.554 -0.357 0.638
N 0.236 0.336 -0.356
C -0.452 0.161 -1.632
C -1.835 0.804 -1.665
N -2.934 0.017 -1.114
C 1.538 -0.330 -0.397
C 2.312 -0.223 0.905
N 1.981 -1.320 1.810
H -0.070 0.994 2.140
H -1.531 1.388 1.206
H -1.549 0.019 2.344
H -0.531 -0.904 -1.890
H 0.190 0.641 -2.374
H -1.780 1.759 -1.140
H -2.084 1.034 -2.700
H -3.175 -0.724 -1.759
H -2.625 -0.439 -0.266
H 1.432 -1.388 -0.665
H 2.091 0.175 -1.191
H 3.375 -0.303 0.675
H 2.145 0.776 1.323
H 2.466 -1.217 2.690
H 0.988 -1.327 1.999

Transition state (Å), 231 kJ/mol above it:
C -1.401 -1.380 1.681
O -0.748 -0.913 0.536
N 0.289 0.769 -0.489
C -0.396 0.257 -1.562
C -1.591 1.099 -2.016
N -2.496 1.499 -0.953
C 1.686 0.400 -0.426
C 2.214 0.252 0.992
N 2.112 -1.143 1.407
H -0.753 -1.216 2.549
H -2.352 -0.869 1.857
H -1.572 -2.458 1.608
H -0.855 -0.674 -0.976
H 0.221 -0.158 -2.367
H -1.216 1.999 -2.507
H -2.147 0.536 -2.764
H -2.901 0.673 -0.532
H -1.952 1.935 -0.219
H 1.910 -0.504 -1.002
H 2.191 1.244 -0.913
H 3.267 0.534 1.009
H 1.668 0.958 1.628
H 2.360 -1.247 2.381
H 1.152 -1.446 1.293

Product (Å), at -112 kJ/mol:
C -2.393 -1.591 1.666
O -1.259 -1.544 0.807
N 0.723 1.284 -0.559
C 0.088 0.816 -1.549
C -1.412 0.875 -1.637
N -2.105 1.337 -0.450
C 2.163 1.100 -0.549
C 2.547 0.239 0.641
N 1.931 -1.078 0.521
H -2.171 -0.948 2.512
H -3.286 -1.214 1.166
H -2.577 -2.600 2.034
H -1.414 -2.138 0.070
H 0.610 0.334 -2.386
H -1.687 1.502 -2.488
H -1.767 -0.129 -1.887
H -1.799 0.754 0.321
H -1.766 2.263 -0.219
H 2.518 0.625 -1.471
H 2.632 2.080 -0.448
H 3.630 0.118 0.645
H 2.267 0.770 1.558
H 2.286 -1.696 1.238
H 0.932 -1.011 0.675

Changing bonds at start, saddle and product (Å; atoms numbered as listed): O2-N3 1.45, 2.23, 3.71; C4-H13 1.10, 1.19, 3.69; O2-H13 2.59, 1.53, 0.96